Calculated reaction path (gas phase, no zero-point energy; from a machine-learned potential, ±0.5 kcal/mol)

[N-]=[N+]=CC(F)(F)F → FC=C(F)F.N#N (loss of nitrogen)

Reactant (Å):
C 0.41 0.30 0.41
N -0.53 0.58 1.27
N -1.35 0.84 2.00
C 0.05 -0.45 -0.81
F 0.43 -1.73 -0.77
F -1.28 -0.44 -1.01
F 0.63 0.08 -1.89
H 1.42 0.55 0.66

Transition state (Å), 56 kcal/mol above it:
C 0.59 1.01 -0.18
N -1.13 -0.78 1.85
N -1.63 -0.71 2.82
C 0.04 -0.12 -0.82
F 0.51 -1.32 -0.82
F -1.10 -0.12 -1.40
F 0.93 1.06 -1.78
H 1.57 0.73 0.20

Product (Å), at -24 kcal/mol:
C 1.08 0.59 -0.65
N -1.71 -0.40 1.71
N -2.21 -0.33 2.69
C 0.25 -0.42 -0.81
F 0.50 -1.62 -0.33
F -0.89 -0.37 -1.45
F 0.77 1.79 -1.16
H 2.01 0.52 -0.13

Changing bonds at start, saddle and product (Å; atoms numbered as listed): C1–N2 1.30, 3.21, 3.79; C4–F7 1.34, 1.77, 2.30; C1–F7 2.32, 1.64, 1.34


CC(=O)OC=[N+]=[N-] → N#N.[CH]OC(C)=O (dissociation)

Reactant (Å):
C 0.90 -1.35 0.50
N 1.61 -1.30 1.58
N 2.31 -1.26 2.48
O 0.63 -0.13 -0.10
C -0.70 0.14 -0.30
C -0.85 1.46 -0.99
O -1.57 -0.61 0.02
H 0.34 -2.24 0.26
H -0.25 2.22 -0.50
H -1.90 1.74 -0.99
H -0.50 1.37 -2.02

Transition state (Å), 14 kcal/mol above it:
C 0.80 -1.58 -0.05
N 1.08 -1.58 1.67
N 0.80 -1.88 2.70
O 0.65 -0.27 -0.42
C -0.55 0.32 -0.08
C -0.80 1.52 -0.93
O -1.23 -0.09 0.82
H 1.84 -1.81 -0.32
H 0.07 2.17 -0.93
H -1.68 2.05 -0.56
H -0.97 1.19 -1.96

Product (Å), at 2 kcal/mol:
C 0.68 -1.56 -0.49
N 1.39 -1.56 2.53
N 0.93 -1.90 3.47
O 0.67 -0.25 -0.47
C -0.59 0.35 -0.16
C -0.86 1.49 -1.08
O -1.24 -0.04 0.76
H 1.75 -1.77 -0.69
H 0.01 2.15 -1.08
H -1.74 2.02 -0.75
H -0.99 1.11 -2.09

Changing bonds at start, saddle and product (Å; atoms numbered as listed): C1–N2 1.29, 1.74, 3.10


COC1=C(Br)C=C=CN1 → C#C/C=C(/Br)C(=N)OC (ring opening)

Reactant (Å):
C 1.21 -1.42 1.51
O 0.67 -0.09 1.52
C 0.07 0.28 0.37
C 0.68 0.65 -0.81
Br 2.57 0.67 -0.89
C -0.10 1.04 -1.90
C -1.51 1.12 -1.88
C -2.03 0.77 -0.64
N -1.27 0.35 0.41
H 1.76 -1.53 2.44
H 1.89 -1.55 0.67
H 0.41 -2.15 1.46
H 0.44 1.29 -2.81
H -3.09 0.80 -0.40
H -1.70 0.09 1.30

Transition state (Å), 24 kcal/mol above it:
C 1.23 -1.44 1.44
O 0.79 -0.08 1.53
C 0.01 0.31 0.49
C 0.65 0.69 -0.75
Br 2.54 0.75 -0.78
C -0.03 1.01 -1.89
C -1.46 1.06 -1.92
C -2.23 0.84 -0.94
N -1.27 0.37 0.64
H 1.89 -1.60 2.29
H 1.78 -1.61 0.52
H 0.38 -2.12 1.50
H 0.55 1.24 -2.77
H -3.23 0.83 -0.57
H -1.56 0.06 1.56

Product (Å), at -4 kcal/mol:
C 0.92 -1.54 0.80
O 0.57 -0.42 1.61
C 0.27 0.75 0.99
C 0.73 0.92 -0.42
Br 2.54 1.41 -0.60
C -0.04 0.75 -1.50
C -1.40 0.33 -1.40
C -2.54 -0.05 -1.33
N -0.32 1.70 1.56
H 1.10 -2.36 1.50
H 1.83 -1.35 0.23
H 0.11 -1.80 0.13
H 0.37 0.91 -2.48
H -3.55 -0.36 -1.26
H -0.57 1.43 2.52

Changing bonds at start, saddle and product (Å; atoms numbered as listed): C8–N9 1.37, 1.91, 4.05